Computed activation energies (gas phase, electronic energies; relative to separate molecules; closed-shell steps only)

reaction, barrier (kJ/mol)
CN[C@@]1(C)SCN[C@H]1SCO>>CNC1(C)C=[NH+]CS1.OC[S-]  176 ± 3
CC1=NSC(C)CN1>>C=C1NCC(C)SN1  271 ± 2
CC1=NSC(C)CN1>>C/C([NH-])=N/[S+]1CC1C  315 ± 9
CC1=NSC(C)CN1>>C=CCNC(C)N=S  327 ± 2
CC1=NSC(C)CN1>>C=N/C(C)=N\SCC  447 ± 2
BrCCN1C=CSCO1>>C=O.S=C/C=N/CCBr  59 ± 3
BrCCN1C=CSCO1>>C1=NOCSC1.C=CBr  238 ± 3
CC1(O)CCOC/C1=C\F>>C=C(CF)C(C)(O)CC=O  260 ± 3
CC1(O)CCOC/C1=C\F>>C=C1CCOC/C1=C\F.O  304 ± 3
CC1(O)CCOC/C1=C\F>>CC(=O)CCOC/C=C\F  352 ± 3
CC1(O)CCOC/C1=C\F>>C.O=C1CCOC/C1=C\F  361 ± 3
CC1(O)CCOC/C1=C\F>>CCOC/C(=C\F)C(C)=O  365 ± 3
C[C@@H]1C[C@@]12[C@H](F)[C@H]2Br>>C[C@@H]1C/C1=C/[C@H](F)Br  192 ± 2
C[C@@H]1C[C@@]12[C@H](F)[C@H]2Br>>C[C@@H]1C/C1=C\[C@@H](F)Br  274 ± 9
C[C@@H]1C[C@@]12[C@H](F)[C@H]2Br>>C/C=C1/C[C@H](Br)[C@H]1F  307 ± 2
C[C@@H]1C[C@@]12[C@H](F)[C@H]2Br>>C[C@@H]1C[C@@]12C=C2Br.F  340 ± 2
C[C@@H]1C[C@@]12[C@H](F)[C@H]2Br>>CC1=C(C(Br)CF)C1  357 ± 9
C[C@@H]1C[C@@]12[C@H](F)[C@H]2Br>>CCCC1=C(F)C1Br  372 ± 9
C[C@@H]1C[C@@]12[C@H](F)[C@H]2Br>>C[C@@H]1C=C1[C@H](F)CBr  376 ± 9
CC[C@@](C)(C=S)[C@@H](C)SC>>C[CH-][S+](C)S/C=C(/C)CC  175 ± 3
CC[C@@](C)(C=S)[C@@H](C)SC>>C=S.CC/C(C)=C(\C)SC  200 ± 3
NCNC#CCO>>C=N.N=C=CCO  163 ± 2
NCNC#CCO>>C=NC#CCO.N  205 ± 2
NCNC#CCO>>C=N.NC#CCO  262 ± 2
NCNC#CCO>>C=C=C(O)NCN  266 ± 2
NCNC#CCO>>OC[C-]1C=NC[NH2+]1  309 ± 2
NCNC#CCO>>NCN=C=C=CO.[H][H]  341 ± 2
CC(C)C(O)P.NC1=N[C]CC1>>[C-]#[N+][C@@](N)(CC)O[C@H](P)C(C)C  179 ± 4
CC(C)C(O)P.NC1=N[C]CC1>>CC/C(N)=N\[C]OC(P)C(C)C  187 ± 4